Calculated start, saddle point and product (gas phase, electronic energies; machine-learned potential, ±1.4 kcal/mol)

C[C@@H](N=O)SO[C@H](C)CN → CC(=S)N=O.CC(O)CN

Start (Å)
C 1.749 2.169 -0.849
C 0.564 1.234 -0.809
C -0.272 1.396 0.451
N -0.927 2.702 0.432
O 1.121 -0.098 -0.894
S 0.051 -1.295 -1.251
C -0.135 -2.132 0.336
C -1.423 -2.922 0.346
N 1.112 -2.963 0.492
O 0.906 -4.150 0.480
H 2.432 1.930 -0.035
H 1.404 3.193 -0.731
H 2.281 2.070 -1.792
H -0.077 1.393 -1.682
H 0.389 1.350 1.317
H -0.977 0.561 0.516
H -1.331 2.909 1.335
H -1.689 2.703 -0.233
H -0.075 -1.380 1.120
H -2.271 -2.240 0.357
H -1.497 -3.563 -0.531
H -1.463 -3.564 1.224

Saddle point (Å), 46 kcal/mol above the start
C 1.551 2.061 -0.095
C 0.480 1.214 -0.740
C -0.817 1.179 0.053
N -1.439 2.498 -0.015
O 1.044 -0.122 -0.893
S 0.095 -1.485 -1.696
C 0.260 -2.307 -0.193
C -0.899 -2.541 0.742
N 1.326 -3.250 -0.210
O 1.280 -4.063 0.707
H 1.822 1.642 0.874
H 1.163 3.065 0.056
H 2.440 2.102 -0.720
H 0.279 1.559 -1.756
H -0.585 0.956 1.096
H -1.449 0.373 -0.329
H -2.139 2.597 0.706
H -1.916 2.616 -0.900
H 0.941 -0.966 -0.045
H -1.600 -1.712 0.694
H -1.425 -3.464 0.495
H -0.534 -2.645 1.763

Product (Å), 3 kcal/mol from the start
C 1.681 2.633 0.121
C 0.884 1.470 -0.429
C -0.254 1.058 0.495
N -1.251 2.122 0.584
O 1.714 0.345 -0.700
S 0.035 -1.918 -2.103
C -0.433 -2.875 -0.896
C -1.604 -2.693 0.010
N 0.436 -4.045 -0.646
O 0.095 -4.670 0.335
H 2.158 2.346 1.063
H 1.022 3.474 0.324
H 2.454 2.939 -0.581
H 0.459 1.745 -1.397
H 0.150 0.882 1.495
H -0.649 0.107 0.125
H -1.913 1.929 1.323
H -1.784 2.174 -0.275
H 2.345 0.258 0.019
H -2.174 -1.823 -0.297
H -2.235 -3.580 -0.008
H -1.261 -2.574 1.037

Changing bonds at start, saddle and product (Å; atoms numbered as listed): O5-S6 1.64, 1.84, 3.15; C7-H19 1.09, 1.51, 4.29; O5-H19 2.67, 1.20, 0.96